Calculated reactions, lowest barriers found (gas phase, no zero-point energy; products apart; closed-shell steps only; machine-learned potential)

From C=C[Si](F)(CCC)NC

| product | reaction energy (kcal/mol) | barrier (kcal/mol) |
|---|---|---|
| C=C.CCC/[Si](F)=N/C | 55.1 ± 0.6 | 77.9 ± 0.6 |
| C=C/[Si](F)=N/C.CCC | 52.7 ± 0.6 | 81.0 ± 0.6 |
| CCC[Si@@]1(F)[C@H](C)N1C | 29.4 ± 0.7 | 81.0 ± 0.6 |
| CCC[Si@@]1(F)[C@@H](C)N1C | 29.2 ± 0.7 | 82.9 ± 0.6 |
| CCC[Si]1(F)CCN1C | 3.4 ± 0.6 | 84.2 ± 2.1 |
| C=C[Si](F)(CCC)N=C.[H][H] | 37.9 ± 0.6 | 109.5 ± 0.6 |